Loss of methanol, calculated (gas phase, no zero-point energy; products apart; closed-shell steps only)

(barrier, reaction energy; kcal/mol)
OCC/C(CO)=N\O>>C=C(CO)N=O.CO  83.0 ± 0.6  42.3 ± 2.1
CO[C@](F)(Cl)[C@@H](O)CO>>CO.COC(F)(Cl)C=O  107.2 ± 0.6  24.3 ± 0.6
COC(=O)/C(CCC(C)=O)=N\O>>CC(=O)CCC(=C=O)N=O.CO  50.8 ± 0.8  50.8 ± 0.8
COC(=O)C/C(=N\O)C1CCC1>>CO.O=C1CC(C2CCC2)=NO1  46.1 ± 0.8  10.4 ± 0.8
COC(C)P(C)C>>C=CP(C)C.CO  68.7 ± 0.5  16.5 ± 0.5
COC(C#N)CO>>CO.N#C/C=C/O  77.0 ± 0.5  9.3 ± 0.5